Isomers by computed energy, kcal/mol (electronic energies, gas phase; best shapes found; machine-learned potential, ±0.7 kcal/mol)

| isomer | energy |
|---|---|
| CCc1sc(=O)ccc1C | 0.0 |
| CCC1=C(C)CC(=C=O)S1 | 25.8 |
| C=C1C[C@@]2(C=O)S[C@@]12CC | 43.2 |
| CCC(=S)C(C)C=C=C=O | 53.7 |

---

| isomer | energy |
|---|---|
| C/N=N\[C@@H](S)[C@H](C)CCl | 0.0 |
| CNN1S[C@H]1[C@H](C)CCl | 9.8 |
| C/N=[NH+]\[C@@H]([S-])[C@H](C)CCl | 17.0 |